Calculated reactions, lowest barriers found (gas phase, no zero-point energy; products apart)

Start: CC1=C[C@](C)(O)[C@H](O)S1

| product | reaction energy (kcal/mol) | barrier (kcal/mol) |
|---|---|---|
| CC(=S)/C=C(/C)C=O.O | 25 ± 1 | 39 ± 1 |
| CC(=S)[C@H]1[C@@H](O)[C@@]1(C)O | 26 ± 1 | 48 ± 1 |
| CC(=S)CC(C)(O)C=O | 10 ± 1 | 51 ± 1 |
| C/C(S)=C/C(C)(O)C=O | 15 ± 1 | 54 ± 1 |

Start: CCCN(CO)C(C)C

| product | reaction energy (kcal/mol) | barrier (kcal/mol) |
|---|---|---|
| C=O.CCCNC(C)C | 17 ± 1 | 37 ± 1 |
| C.C=CN(CO)CCC | 15 ± 1 | 90 ± 2 |
| C=NC(C)C.CCCO | 16 ± 1 | 100 ± 1 |

Start: OC(F)C(=C=S)N=S

| product | reaction energy (kcal/mol) | barrier (kcal/mol) |
|---|---|---|
| O=CF.S=C=C=NS | 11 ± 2 | 27 ± 2 |
| OC1SN=C1C(F)=S | -13 ± 2 | 35 ± 2 |
| O=CF.S=NC#CS | 24 ± 2 | 39 ± 2 |
| OC(=S)C1=NSC1F | -19 ± 2 | 40 ± 2 |
| O/C(F)=C(/C#[S+])[N-]S | 22 ± 2 | 41 ± 2 |
| F.O=CC(=C=S)N=S | 9 ± 2 | 43 ± 2 |